[1,5] shift of a group, calculated barrier and reaction energy (gas phase, no zero-point energy; closed-shell steps only)

barrier, reaction energy in kcal/mol
C=NC1=NOCC1=C=O | C=N/C(N=O)=C1/CC1=O | 62.9 ± 2.1 | 54.5 ± 2.1
C/C(C=O)=C/CCN | C=C/C(C)=C\OCN | 56.7 ± 0.6 | 10.9 ± 0.6
C=C(Cl)/C(=N\CCP)C(C)F | C=N/C(=C(/Cl)CCP)C(C)F | 67.0 ± 0.8 | 0.4 ± 0.8
CCC1C=NN=C1SCF | CCC1C=C(SCF)N=N1 | 47.1 ± 0.7 | 5.9 ± 0.7
C=CCO/C=C\S(C)(=O)=O | C=CCOS(C)(=O)=CC=O | 57.0 ± 0.8 | 18.9 ± 0.7
C/C=C(O)/C(C)=C(/Cl)NC | C/C(C(=N)Cl)=C(\O)C(C)C | 66.4 ± 0.7 | -14.6 ± 0.7
CNCC/N=C(/C)C=O | C=N/C(C)=C\OCNC | 44.3 ± 0.6 | 12.3 ± 0.6
CC1CC1=C=CC=N | CC1C#CC=CNC1 | 47.2 ± 2.1 | -3.4 ± 0.6
C=C=N/C=C(\CC)CNC | C=C(/C=N\C(=C)C)CNC | 65.0 ± 0.7 | -5.4 ± 0.7
C/C=C1\N=COCC1C | C[C@H]1C[C@@H](C)/C1=N/C=O | 63.5 ± 0.6 | 8.6 ± 0.6
OC1C=CC1=C=S | OC(=S)C1=CC=C1 | 67.0 ± 0.5 | 11.6 ± 0.5
C/C=C1\N=COCC1C | C[C@H]1C[C@H](C)C1=NC=O | 64.8 ± 0.6 | 9.2 ± 0.6